Lowest calculated barriers found (gas phase, no zero-point energy; reactants and products apart; closed-shell steps only; machine-learned potential)

**CC1=NC=C(S)CC1(O)ON**
1. CC1=C(O)CC(S)(ON)C=N1; ΔE 38 ± 3 kJ/mol; barrier 175 ± 9 kJ/mol  ([1,5] shift of a group)
2. C[C@@H]1N=CC(S)=C[C@@]1(O)ON; ΔE 17 ± 3 kJ/mol; barrier 194 ± 3 kJ/mol  ([1,5] hydrogen shift)
3. CC1=NC=C(S)CC1=O.NO; ΔE 48 ± 3 kJ/mol; barrier 213 ± 3 kJ/mol
4. C[C@@H]1N=CC(=[SH+])C[C@@]1(O)O[NH-]; ΔE 171 ± 9 kJ/mol; barrier 239 ± 9 kJ/mol  ([1,4] hydrogen shift)
5. CC1=C(ON)CC(O)(S)C=N1; ΔE 50 ± 3 kJ/mol; barrier 240 ± 3 kJ/mol  ([1,5] shift of a group)
6. C/C=N/C=C(/S)CC(=O)ON; ΔE -13 ± 3 kJ/mol; barrier 372 ± 3 kJ/mol
7. CC1=C(ON)CC(=S)C=N1.O; ΔE 71 ± 3 kJ/mol; barrier 421 ± 3 kJ/mol  (loss of water)
**CC(=N)[C@@H](C)N[C@H](C)N**
1. C[C@H](N)N1[C@H](C)[C@]1(C)N; ΔE 63 ± 3 kJ/mol; barrier 231 ± 3 kJ/mol
2. CC(=N)C(C)N.CC=N; ΔE 74 ± 3 kJ/mol; barrier 250 ± 3 kJ/mol
3. C/C=N/C(C)C(C)=N.N; ΔE 46 ± 3 kJ/mol; barrier 254 ± 3 kJ/mol  (loss of ammonia)
4. C/C=N\C(C)C(C)=N.N; ΔE 60 ± 3 kJ/mol; barrier 256 ± 3 kJ/mol  (loss of ammonia)
5. C.CC(=N)C(C)NC=N; ΔE 34 ± 3 kJ/mol; barrier 365 ± 3 kJ/mol  (loss of methane)
6. C.CC(=N)C(C)/N=C/N; ΔE 27 ± 3 kJ/mol; barrier 409 ± 3 kJ/mol  (loss of methane)
7. C.C[C@H](N)N[C@H](C)C#N; ΔE 28 ± 3 kJ/mol; barrier 417 ± 3 kJ/mol  (loss of methane)
**CC1=CCC(C)(O)O1**
1. CC(=O)CCC(C)=O; ΔE -31 ± 1 kJ/mol; barrier 154 ± 1 kJ/mol
2. CC(=O)C/C=C(/C)O; ΔE 6 ± 1 kJ/mol; barrier 181 ± 1 kJ/mol
3. CC(=O)[C@@H]1C[C@@]1(C)O; ΔE 57 ± 1 kJ/mol; barrier 217 ± 2 kJ/mol  ([1,3] shift of a group)
4. Cc1ccc(C)o1.O; ΔE 15 ± 1 kJ/mol; barrier 259 ± 1 kJ/mol  (loss of water)
5. CC(=O)C/C=C(\C)O; ΔE 27 ± 1 kJ/mol; barrier 291 ± 1 kJ/mol
**C=C(F)N(O)S.C[C@@H](P)[C@H](O)S**
1. CC(C(O)S)[PH2]1CC(F)=NS1.O; ΔE -185 ± 4 kJ/mol; barrier 158 ± 4 kJ/mol
**C=C1C(=O)[C@@H](C)C[C@H]1C**
1. C=CCC(C)C(C)=C=O; ΔE 114 ± 2 kJ/mol; barrier 319 ± 2 kJ/mol
2. C/C=C/C(C)C(C)=C=O; ΔE 103 ± 2 kJ/mol; barrier 385 ± 9 kJ/mol
**C[C@@H]1[C@](C)(P)S[C@@]1(O)Cl**
1. C[C@H]1C(=O)S[C@@]1(C)P.Cl; ΔE -12 ± 3 kJ/mol; barrier 90 ± 3 kJ/mol  (loss of hydrogen chloride)
2. CC1=C(O)SC1(C)P.Cl; ΔE 72 ± 3 kJ/mol; barrier 137 ± 3 kJ/mol  (loss of hydrogen chloride)
3. C[C@@H](C(=O)Cl)[C@](C)(P)S; ΔE -39 ± 3 kJ/mol; barrier 157 ± 3 kJ/mol
4. CC(=P)[C@@H](C)[C@@](O)(S)Cl; ΔE 19 ± 3 kJ/mol; barrier 212 ± 9 kJ/mol
5. C=C(P)[C@@H](C)[C@@](O)(S)Cl; ΔE 29 ± 3 kJ/mol; barrier 213 ± 9 kJ/mol
6. C[C@@H]1[C@H](P)CS[C@@]1(O)Cl; ΔE -44 ± 3 kJ/mol; barrier 298 ± 3 kJ/mol
**NC1=C=N/C(=C\O)OC1**
1. C=C(N)C#N.O=C=CO; ΔE -68 ± 3 kJ/mol; barrier 79 ± 3 kJ/mol  (retro-[4+2] cycloaddition)
2. N=C1C=N/C(=C\O)OC1; ΔE -188 ± 3 kJ/mol; barrier 146 ± 3 kJ/mol  ([1,3] hydrogen shift)
3. C=O.NC#CN=C=CO; ΔE 150 ± 3 kJ/mol; barrier 211 ± 3 kJ/mol  (retro-[4+2] cycloaddition)
4. N=C1COC2(CO)N=C12; ΔE 30 ± 3 kJ/mol; barrier 230 ± 3 kJ/mol
**C=C(N)CSC(=S)C=C=S**
1. [NH2+]=C1CSC(=S)C=C([S-])C1; ΔE -9 ± 3 kJ/mol; barrier 104 ± 3 kJ/mol  (ring closure (ring of 7))
2. C=C1CSC(C=C=S)SN1; ΔE 47 ± 3 kJ/mol; barrier 306 ± 3 kJ/mol